Calculated relative energies of isomers, kcal/mol (electronic energies, gas phase; best shapes found; machine-learned potential, ±0.6 kcal/mol)

isomer,energy
C=C1CCCC(F)=C1C,0.0
C=C1C=C[C@](C)(F)[C@@H]1C,3.4
C=C[C@H]1CC=C(F)[C@@H]1C,12.8
C=CC(=C)C(C)C(=C)F,26.3